Calculated reactions, lowest barriers found (electronic energies, gas phase; products in contact; machine-learned potential, ±0.4 kcal/mol)

# O=C(C[O-])CF

| product | barrier (kcal/mol) | reaction energy (kcal/mol) | kind |
|---|---|---|---|
| [O-]/C(=C\F)CO | 16.7 | -7.4 | [1,4] hydrogen shift |
| O=C1COC1.[F-] | 24.5 | 8.7 | loss of fluoride |
| [CH2-]OC(=O)CF | 31.4 | 21.7 | [1,2] shift of a group |
| C#C[O-].C=O.F | 41.0 | -1.2 |  |
| [O-]/C(=C/O)CF | 43.4 | 1.4 | [1,2] hydrogen shift |
| OC1([CH-]F)CO1 | 58.8 | 46.1 |  |